Substituent effects on [R]CN=C=N with formic acid (addition), calculated (electronic energies, gas phase; relative to separate molecules; lowest routes found; ±3 kJ/mol)

R = cyano: N#CCN=C=N.O=CO → N#CCN=C=NC(O)O

barrier, reaction energy (kJ/mol)
fluoro: 172, 8
formyl: 183, 1
difluoromethyl: 173, 8
oxiranyl: 182, 5
aminomethyl: 182, -8
methyl: 182, 6
cyano: 123, 4
hydroxymethyl: 187, 7